Easiest reactions found, calculated (gas phase, electronic energies; products in contact; closed-shell steps only)

# [NH2+]=CC1CC1
- C1=C[NH2+]CC1: activation energy 2.06 ± 0.02 eV, ΔE -0.45 ± 0.02 eV
- C/C=C/C=[NH2+]: activation energy 2.22 ± 0.09 eV, ΔE -0.59 ± 0.02 eV
- CCC=C=[NH2+]: activation energy 2.24 ± 0.02 eV, ΔE 0.67 ± 0.02 eV
- C=C/C=C\[NH3+]: activation energy 2.36 ± 0.02 eV, ΔE 0.27 ± 0.02 eV
- C=C([CH2+])CN: activation energy 2.68 ± 0.02 eV, ΔE 1.84 ± 0.02 eV
- C1=CC1.C=[NH2+]: activation energy 3.23 ± 0.02 eV, ΔE 2.69 ± 0.02 eV
- [NH3+]C=C1CC1: activation energy 3.56 ± 0.02 eV, ΔE 0.93 ± 0.02 eV
- C1=C[NH2+]1.C=C: activation energy 3.66 ± 0.02 eV, ΔE 3.23 ± 0.02 eV
- C=C.C=C=[NH2+]: activation energy 4.12 ± 0.02 eV, ΔE 1.73 ± 0.02 eV
- [H][H].[NH+]#CC1CC1: activation energy 4.28 ± 0.02 eV, ΔE 1.97 ± 0.02 eV


# NC(=O)C=[NH2+]
- N=CC(=[NH2+])O: activation energy 0.42 ± 0.02 eV, ΔE 0.10 ± 0.02 eV
- N=C(O)C=[NH2+]: activation energy 2.33 ± 0.02 eV, ΔE 0.48 ± 0.02 eV
- NC(O)=C=[NH2+]: activation energy 2.43 ± 0.02 eV, ΔE 1.35 ± 0.02 eV
- C=[NH2+].N=C=O: activation energy 2.60 ± 0.02 eV, ΔE 0.56 ± 0.02 eV
- N=C1OC1[NH3+]: activation energy 3.94 ± 0.02 eV, ΔE 2.23 ± 0.02 eV


# [NH2+]=C[N+](=O)[O-]
- N=C[N+](=O)O: activation energy 0.54 ± 0.02 eV, ΔE 0.31 ± 0.02 eV
- N#[O+].NC=O: activation energy 1.13 ± 0.02 eV, ΔE -1.98 ± 0.02 eV
- [NH2+]=C=[N+]([O-])O: activation energy 2.06 ± 0.02 eV, ΔE 1.24 ± 0.02 eV


# [NH2+]=CC(F)F
- F[C@@H]1[NH2+][C@@H]1F: activation energy 2.36 ± 0.02 eV, ΔE 1.12 ± 0.02 eV
- F.N=C[CH+]F: activation energy 2.40 ± 0.02 eV, ΔE 2.20 ± 0.02 eV
- F.[NH2+]=C=CF: activation energy 3.35 ± 0.02 eV, ΔE 1.56 ± 0.02 eV
- F/C=C/[NH2+]F: activation energy 4.10 ± 0.09 eV, ΔE 2.96 ± 0.02 eV
- C=[NH+]C(F)F: activation energy 4.23 ± 0.02 eV, ΔE 0.16 ± 0.02 eV
- [H][H].[NH+]#CC(F)F: activation energy 4.28 ± 0.02 eV, ΔE 2.49 ± 0.02 eV


# C=CC=[NH2+]
- C1=C[NH2+]C1: activation energy 2.21 ± 0.01 eV, ΔE 1.00 ± 0.01 eV
- C[CH+]C=N: activation energy 2.74 ± 0.01 eV, ΔE 2.39 ± 0.01 eV
- C=C1C[NH2+]1: activation energy 3.07 ± 0.01 eV, ΔE 1.49 ± 0.01 eV
- C#C.C=[NH2+]: activation energy 3.61 ± 0.01 eV, ΔE 2.19 ± 0.01 eV
- C=C=C[NH3+]: activation energy 3.76 ± 0.02 eV, ΔE 1.19 ± 0.01 eV
- C=CC#[NH+].[H][H]: activation energy 4.36 ± 0.01 eV, ΔE 2.19 ± 0.01 eV
- C#[NH+].C=C: activation energy 4.37 ± 0.01 eV, ΔE 2.30 ± 0.01 eV


# C=[NH2+]
- C#[NH+].[H][H]: activation energy 4.19 ± 0.01 eV, ΔE 2.31 ± 0.01 eV


# N#CC=[NH2+]
- [C-]#[N+]C=[NH2+]: activation energy 2.39 ± 0.01 eV, ΔE 0.62 ± 0.01 eV
- N=CC#[NH+]: activation energy 3.10 ± 0.01 eV, ΔE 0.60 ± 0.01 eV
- N=C=C=[NH2+]: activation energy 4.31 ± 0.01 eV, ΔE 1.33 ± 0.01 eV
- [CH]N=C=[NH2+]: activation energy 4.95 ± 0.01 eV, ΔE 1.62 ± 0.01 eV


# COC=[NH2+]
- C[OH+]C=N: activation energy 2.62 ± 0.01 eV, ΔE 1.81 ± 0.01 eV
- C=O.C=[NH2+]: activation energy 3.47 ± 0.01 eV, ΔE 0.94 ± 0.01 eV
- C.NC#[O+]: activation energy 3.53 ± 0.01 eV, ΔE 1.13 ± 0.01 eV
- C.[NH2+]=C=O: activation energy 3.57 ± 0.01 eV, ΔE 1.08 ± 0.01 eV
- C[OH+][C]N: activation energy 4.06 ± 0.01 eV, ΔE 2.87 ± 0.01 eV
- C=[O+][C]N.[H][H]: activation energy 4.53 ± 0.01 eV, ΔE 4.12 ± 0.01 eV
- C[O+]=C=N.[H][H]: activation energy 4.59 ± 0.01 eV, ΔE 2.74 ± 0.01 eV
- COC#[NH+].[H][H]: activation energy 4.59 ± 0.01 eV, ΔE 2.74 ± 0.01 eV